Calculated reaction path (gas phase, electronic energies; ±0.7 kcal/mol)

CC/C(=N/C)C(O)(F)OC → CC/C(=N/C)C(=O)F.CO (loss of methanol)

Start (Å)
C 0.270 2.161 -1.624
C 0.444 1.431 -0.306
C 0.150 -0.046 -0.394
N -0.229 -0.549 -1.492
C -0.416 -1.980 -1.685
C 0.463 -0.821 0.898
O 1.763 -1.225 0.845
F -0.367 -1.926 0.998
O 0.291 -0.079 2.046
C -1.067 0.194 2.381
H 0.922 1.746 -2.388
H -0.752 2.068 -1.987
H 0.502 3.218 -1.499
H -0.184 1.883 0.464
H 1.467 1.533 0.062
H 0.315 -2.590 -1.157
H -0.344 -2.177 -2.752
H -1.412 -2.272 -1.354
H 2.026 -1.446 1.747
H -1.625 0.539 1.510
H -1.548 -0.691 2.788
H -1.039 0.981 3.128

Saddle point (Å), 42 kcal/mol above the start
C 0.002 2.209 -1.765
C 0.154 1.455 -0.458
C 0.055 -0.037 -0.617
N -0.165 -0.554 -1.753
C -0.241 -1.994 -1.930
C 0.271 -0.892 0.624
O 1.355 -1.567 0.776
F -0.899 -1.547 0.930
O 0.531 0.036 1.914
C -0.423 0.011 2.985
H 0.769 1.909 -2.474
H -0.962 2.003 -2.225
H 0.087 3.281 -1.590
H -0.604 1.776 0.264
H 1.113 1.682 0.013
H 0.051 -2.589 -1.066
H 0.400 -2.255 -2.770
H -1.262 -2.244 -2.212
H 1.354 -0.792 1.845
H -1.367 0.395 2.613
H -0.555 -1.000 3.360
H -0.037 0.661 3.765

Product (Å), +2 kcal/mol from the start
C 0.084 1.976 -2.031
C 0.376 1.183 -0.772
C 0.162 -0.293 -0.940
N -0.182 -0.818 -2.041
C -0.333 -2.257 -2.150
C 0.446 -1.107 0.299
O 1.501 -1.317 0.796
F -0.679 -1.610 0.843
O 0.343 0.810 2.575
C -0.604 0.486 3.582
H 0.712 1.646 -2.854
H -0.951 1.850 -2.339
H 0.268 3.034 -1.853
H -0.235 1.520 0.069
H 1.409 1.326 -0.446
H -0.085 -2.821 -1.248
H 0.304 -2.601 -2.963
H -1.362 -2.476 -2.429
H 1.048 0.162 2.609
H -1.401 1.220 3.513
H -1.027 -0.507 3.430
H -0.167 0.543 4.581

Bond lengths, start to saddle to product (Å; atoms in order): C6-O9 1.38, 1.61, 2.98; O7-H19 0.96, 1.32, 2.38; O9-H19 2.23, 1.17, 0.96